Calculated reactions, lowest barriers found (gas phase, no zero-point energy; products apart; closed-shell steps only)

Reactions of CC(O)ON(C)C

| product | barrier (kJ/mol) | reaction energy (kJ/mol) |
|---|---|---|
| CC=O.CN(C)O | 207 ± 2 | 69 ± 2 |
| C=NC.CC(O)O | 248 ± 2 | -62 ± 2 |
| C=CON(C)C.O | 319 ± 2 | 92 ± 2 |

Reactions of CCC/C(C)=C(/N)NC

| product | barrier (kJ/mol) | reaction energy (kJ/mol) |
|---|---|---|
| CCC/C(C)=C(/[NH3+])[N-]C | 222 ± 3 | 194 ± 3 |
| C=C.CNC(N)=C(C)C | 332 ± 9 | 108 ± 3 |

Reactions of CC1=NC(F)=C=CC1=O

| product | barrier (kJ/mol) | reaction energy (kJ/mol) |
|---|---|---|
| C#C/C(F)=N\C(C)=C=O | 65 ± 9 | 0 ± 9 |
| CC#N.O=C=CC#CF | 178 ± 9 | 65 ± 9 |
| CC1N=C(F)C#CC1=O | 199 ± 9 | 21 ± 9 |
| CC1=NC(F)=CC1=C=O | 226 ± 9 | -206 ± 9 |
| CC1=NC(F)=C=C=C1O | 255 ± 9 | -13 ± 9 |

Reactions of CC#CC(C)OC(C)=S

| product | barrier (kJ/mol) | reaction energy (kJ/mol) |
|---|---|---|
| CC=C=C(C)SC(C)=O | 131 ± 3 | -47 ± 3 |
| C=CC#CC.CC(=O)S | 180 ± 3 | 48 ± 3 |
| CC#CC(C)SC(C)=O | 184 ± 3 | -50 ± 3 |
| C=C(S)OC(C)C#CC | 271 ± 3 | 73 ± 3 |